Lowest calculated barriers found (electronic energies, gas phase; products apart)

reaction, reaction energy, barrier (eV)
CC#CP1CNOC(=O)[SiH2]1 -> CC#CP1CNO[SiH2]1.[C-]#[O+] | -0.51 ± 0.03 | 1.01 ± 0.03
CC#CP1CNOC(=O)[SiH2]1 -> C=NOC(=O)[SiH2]P=C=CC | 0.20 ± 0.03 | 1.77 ± 0.03
CC#CP1CNOC(=O)[SiH2]1 -> CC#CP(C=N)[SiH2]C(=O)O | -1.44 ± 0.03 | 2.03 ± 0.03
CC#CP1CNOC(=O)[SiH2]1 -> CC#CP1CN2OC2(O)[SiH2]1 | 0.69 ± 0.03 | 2.62 ± 0.09